Calculated reaction path (gas phase, electronic energies; machine-learned potential, ±0.7 kcal/mol)

C/C=C(\C)N1CC(C)=C1C → CC/C(C)=[N+]1\C=C(C)[C-]1C ([1,4] hydrogen shift)

25
reactant, positions in Å
C -0.95 -0.31 -3.45
C -0.85 -0.57 -1.97
C -0.50 0.36 -1.07
C -0.16 1.76 -1.47
N -0.59 0.15 0.32
C -0.79 -1.21 0.91
C 0.29 -0.84 1.90
C 0.79 -1.47 3.15
C 0.48 0.33 1.27
C 1.35 1.51 1.48
H -0.05 0.16 -3.85
H -1.09 -1.25 -3.99
H -1.79 0.33 -3.70
H -1.15 -1.55 -1.63
H 0.48 2.25 -0.75
H -1.07 2.35 -1.55
H 0.34 1.79 -2.44
H -0.52 -2.01 0.23
H -1.80 -1.35 1.28
H 1.22 -2.45 2.95
H -0.02 -1.61 3.87
H 1.56 -0.85 3.61
H 1.92 1.38 2.40
H 2.06 1.64 0.66
H 0.77 2.43 1.56

25
transition state, 70.8 kcal/mol above the reactant
C -1.15 -0.62 -3.15
C -0.48 -0.68 -1.79
C -0.29 0.53 -1.05
C -0.23 1.92 -1.58
N -0.29 0.31 0.27
C -0.75 -1.07 0.76
C 0.17 -0.82 1.87
C 0.46 -1.57 3.12
C 0.56 0.41 1.38
C 1.59 1.44 1.61
H -0.54 -0.11 -3.89
H -1.35 -1.62 -3.52
H -2.11 -0.10 -3.10
H 0.44 -1.27 -1.80
H 0.18 2.60 -0.84
H -1.24 2.27 -1.83
H 0.36 1.97 -2.49
H -0.81 -1.40 -0.69
H -1.81 -1.05 1.03
H 0.60 -2.63 2.91
H -0.36 -1.48 3.83
H 1.37 -1.20 3.61
H 2.23 1.14 2.44
H 2.22 1.57 0.73
H 1.16 2.41 1.86

25
product, +35.2 kcal/mol relative to the reactant
C -2.05 -0.31 -2.43
C -0.59 -0.72 -2.19
C 0.08 0.19 -1.22
C 0.68 1.47 -1.69
N 0.10 -0.15 0.02
C -0.43 -1.29 0.75
C 0.02 -0.61 1.94
C -0.02 -0.98 3.38
C 0.58 0.46 1.27
C 1.86 1.21 1.44
H -2.11 0.70 -2.84
H -2.52 -0.98 -3.14
H -2.61 -0.33 -1.50
H -0.04 -0.70 -3.13
H 1.05 2.07 -0.87
H -0.07 2.05 -2.23
H 1.49 1.27 -2.39
H -0.56 -1.74 -1.79
H -1.45 -1.58 0.53
H 0.42 -1.96 3.53
H -1.05 -1.02 3.73
H 0.52 -0.25 3.98
H 2.11 1.19 2.51
H 2.69 0.74 0.91
H 1.81 2.25 1.14

Changing bonds at start, saddle and product (Å; atoms numbered as listed): C6–H18 1.09, 1.49, 2.58; C2–H18 2.65, 1.36, 1.09